Calculated reactions, lowest barriers found (gas phase, no zero-point energy; products apart; closed-shell steps only; machine-learned potential)

reaction, barrier, reaction energy (eV)
NC(=S)CCc1ccccc1>>N[C@@]12CCC3=C[C@@H](C=C[C@@H]31)S2,2.54 ± 0.03,1.93 ± 0.03
NC(=S)CCc1ccccc1>>N=C1CCC2(C=CC=CC2)S1,2.81 ± 0.04,1.10 ± 0.03
NC(=S)CCc1ccccc1>>N/C(S)=C/Cc1ccccc1,2.91 ± 0.03,0.80 ± 0.03
NC(=S)CCc1ccccc1>>C=Cc1ccccc1.NC=S,3.28 ± 0.09,1.21 ± 0.03
NC(=S)CCc1ccccc1>>S=C1CCC2(C=CC=CC2)N1,3.34 ± 0.09,0.86 ± 0.03
NC(=S)CCc1ccccc1>>CCc1ccccc1.N=C=S,3.97 ± 0.03,0.78 ± 0.03
COCCC(N)=S>>COCCC(=N)S,1.75 ± 0.02,0.58 ± 0.02
COCCC(N)=S>>C=CC(N)=S.CO,2.50 ± 0.02,0.80 ± 0.02
COCCC(N)=S>>COC/C=C(/N)S,2.78 ± 0.02,0.82 ± 0.02
COCCC(N)=S>>COC/C=C(/[NH3+])[S-],3.38 ± 0.02,1.69 ± 0.02
COCCC(N)=S>>N.S=C1CCOC1,3.65 ± 0.02,0.70 ± 0.02
COCCC(N)=S>>CCOC.N=C=S,4.04 ± 0.02,0.79 ± 0.02
NCCC(N)=S>>N=C(S)CCN,1.78 ± 0.02,0.60 ± 0.02
NCCC(N)=S>>C=C(N)S.C=N,2.15 ± 0.02,1.82 ± 0.02
NCCC(N)=S>>NC1(S)CCN1,2.33 ± 0.02,1.10 ± 0.02
NCCC(N)=S>>N[C@@H]1C[C@@]1(N)S,3.63 ± 0.02,1.23 ± 0.02
NCCC(N)=S>>CCN.N=C=S,4.07 ± 0.02,0.85 ± 0.02
NC(=S)CCO>>N=C(S)CCO,1.76 ± 0.02,0.43 ± 0.02
NC(=S)CCO>>C=C(N)S.C=O,1.99 ± 0.02,1.64 ± 0.02
NC(=S)CCO>>NC1(S)CCO1,2.22 ± 0.02,1.02 ± 0.02
NC(=S)CCO>>C=CC(N)=S.O,2.36 ± 0.02,0.58 ± 0.02
NC(=S)CCO>>N/C(S)=C\CO,2.47 ± 0.02,0.79 ± 0.02
NC(=S)CCO>>NC(=S)CC=O.[H][H],3.97 ± 0.02,1.14 ± 0.02
NC(=S)CCO>>CCO.N=C=S,4.01 ± 0.02,0.80 ± 0.02